Isomers, calculated energies in kcal/mol (gas phase, electronic energies; best shapes found; from a machine-learned potential)

isomer,energy
CCC1(CO)C=CCS1,0.0
CC[C@@]12CO[C@@H]1CCS2,7.4 ± 0.6
C=C(CC)SCCC=O,10.4 ± 0.6
C=C[C@H]1OC[C@]1(S)CC,30.9 ± 0.6
C/C=C1\COC1CCS,30.9 ± 0.6
CCC1=COC1CCS,32.3 ± 0.6

---

isomer,energy
C=CC(CC)B(C)S,0.0
C=CC(CC)CBS,10.1 ± 0.6
C=CC(CC)[BH-]1C[SH+]1,31.1 ± 0.6
CCC1C(C)[B-]12C[SH+]2,42.2 ± 0.6

---

isomer,energy
CC(C=N)COCO,0.0
CC(C)/C=N/OCO,18.4 ± 0.6
C[C@@H]1C[C@H]1NOCO,38.7 ± 0.6

---

isomer,energy
CP(C)/C=C/ON=O,0.0
CP(C)/C=C/[N+](=O)[O-],0.2 ± 0.6
CP1CC1/C=[N+](\[O-])O,12.6 ± 0.6
CP1CC1/C=[N+](/[O-])O,14.4 ± 0.6
CP(C)C1C=[N+]([O-])O1,21.1 ± 0.6
CP(C)C=C=[N+]([O-])O,37.1 ± 0.6
CP1(C)=CC1[N+](=O)[O-],44.4 ± 0.6

---

isomer,energy
CC(=N)C1CNCNN1,0.0
C[C@@]12CNN[C@@H]1CNN2,12.6 ± 0.7
CC1(CNN)C=CNN1,25.1 ± 0.7
CC12C[NH2+]N[C-]1CNN2,86.4 ± 0.7

---

isomer,energy
C/C=C(\F)[C]/N=C\ON,0.0
C[C@H]1C(ON)=N[C][C@@H]1F,3.4 ± 2.1
C[C@@H]1C(F)=C=N[C@H]1ON,19.5 ± 2.1